Easiest reactions found, calculated (gas phase, no zero-point energy; products apart; closed-shell steps only; ±0.6 kcal/mol)

Reactant: C=C(N)C1OCCO1
Product: C/C(N)=C\OCC=O
Barrier: 59 kcal/mol
Reaction energy: 7 kcal/mol

Reactant: C=C(N)C1OCCO1
Product: CC(=N)C1OCCO1
Barrier: 66 kcal/mol
Reaction energy: -3 kcal/mol

Reactant: C=C(N)C1OCCO1
Product: [CH-]=C([NH3+])C1OCCO1
Barrier: 73 kcal/mol
Reaction energy: 65 kcal/mol

Reactant: C=C(N)C1OCCO1
Product: C=C(N)C=O.CC=O
Barrier: 81 kcal/mol
Reaction energy: 2 kcal/mol

Reactant: C=C(N)C1OCCO1
Product: C=COC(O)C(=C)N
Barrier: 82 kcal/mol
Reaction energy: 5 kcal/mol


Reactant: N[C@@H](O)[C@]1(N)C[C@@H](F)OC1=O
Product: N.N[C@@]1(C=O)C[C@@H](F)OC1=O
Barrier: 42 kcal/mol
Reaction energy: 18 kcal/mol

Reactant: N[C@@H](O)[C@]1(N)C[C@@H](F)OC1=O
Product: N=C[C@]1(N)C[C@@H](F)OC1=O.O
Barrier: 64 kcal/mol
Reaction energy: 18 kcal/mol

Reactant: N[C@@H](O)[C@]1(N)C[C@@H](F)OC1=O
Product: N[C@@H](O)[C@]12C[C@@H](F)O[C@@]1(O)N2
Barrier: 79 kcal/mol
Reaction energy: 36 kcal/mol